Substituent effects on [R]COCOC with chloride (substitution at carbon), computed (gas phase, no zero-point energy; relative to the pair in contact; products in contact; closed-shell steps only; lowest routes found; from a machine-learned potential)

R = 2-thienyl: COCOCc1cccs1.[Cl-] → COC[O-].ClCc1cccs1

R,barrier / kJ/mol,reaction energy / kJ/mol
4-chlorophenyl,204 ± 4,+132 ± 4
methyl,171 ± 2,+132 ± 2
propargyl,171 ± 3,+130 ± 3
trifluoromethyl,232 ± 3,+196 ± 3
4-methoxyphenyl,182 ± 4,+140 ± 4
2-thienyl,155 ± 3,+108 ± 3